Lowest calculated barriers found (gas phase, no zero-point energy; products apart; closed-shell steps only; from a machine-learned potential)

From CC[C@H](N)[C@@](N)(O)C[SiH3]
→ CCC(N)C(=O)C[SiH3].N: activation energy 39.8 ± 0.6 kcal/mol, ΔE = 5.0 ± 0.6 kcal/mol
→ CCC(N)C(=N)C[SiH3].O: activation energy 51.3 ± 0.6 kcal/mol, ΔE = 11.0 ± 0.6 kcal/mol
→ CCC(N)C(N)=O.C[SiH3]: activation energy 66.8 ± 0.6 kcal/mol, ΔE = -6.4 ± 0.6 kcal/mol
→ C/C=C/C(N)(O)C[SiH3].N: activation energy 80.8 ± 0.6 kcal/mol, ΔE = 15.4 ± 0.6 kcal/mol
→ CCC(N)C(=N)O.C[SiH3]: activation energy 82.0 ± 0.7 kcal/mol, ΔE = 6.5 ± 0.6 kcal/mol

From CC1(F)CC=CC1=N
→ C=C1CC=CC1=N.F: activation energy 60.9 ± 0.6 kcal/mol, ΔE = 14.3 ± 0.6 kcal/mol
→ CC1=CC=CC1=N.F: activation energy 61.0 ± 0.6 kcal/mol, ΔE = 14.1 ± 0.6 kcal/mol
→ C=C/C=C1/NC1(C)F: activation energy 80.8 ± 0.6 kcal/mol, ΔE = 43.0 ± 0.6 kcal/mol
→ CC1(F)C=CC=C1N: activation energy 87.5 ± 0.6 kcal/mol, ΔE = 5.8 ± 0.6 kcal/mol
→ CC(F)C/C=C\C#N: activation energy 97.6 ± 0.7 kcal/mol, ΔE = 1.8 ± 0.6 kcal/mol

From CC1=C(O)CCC1S
→ CC1=CCC=C1O.S: activation energy 44.9 ± 0.6 kcal/mol, ΔE = 18.2 ± 0.6 kcal/mol
→ CC1=CCCC1(O)S: activation energy 49.5 ± 2.1 kcal/mol, ΔE = 1.5 ± 0.6 kcal/mol
→ C[C@H]1C(=[OH+])CC[C@@H]1[S-]: activation energy 51.4 ± 0.6 kcal/mol, ΔE = 49.0 ± 2.1 kcal/mol
→ C[C@]12S[C@H]1CC[C@@H]2O: activation energy 58.8 ± 0.6 kcal/mol, ΔE = -0.3 ± 0.6 kcal/mol
→ C[C@H]1C(=O)CC[C@H]1S: activation energy 67.9 ± 0.6 kcal/mol, ΔE = -8.0 ± 0.6 kcal/mol
→ CC/C(O)=C(/C)C=S: activation energy 76.3 ± 0.6 kcal/mol, ΔE = 8.8 ± 0.6 kcal/mol
→ CCC(S)C(C)=C=O: activation energy 85.2 ± 0.6 kcal/mol, ΔE = 14.4 ± 0.6 kcal/mol
→ C/C=C(\O)C/C=C\S: activation energy 97.2 ± 2.1 kcal/mol, ΔE = 19.4 ± 0.6 kcal/mol

From C=CCCC(C)([O-])OC
→ [CH2-]/C=C/CC(C)(O)OC: activation energy 19.3 ± 0.4 kcal/mol, ΔE = 16.3 ± 0.4 kcal/mol
→ C=CCCC([CH2-])(O)OC: activation energy 46.7 ± 0.4 kcal/mol, ΔE = 33.8 ± 0.4 kcal/mol
→ C=CC[CH-]C(C)(O)OC: activation energy 47.4 ± 0.4 kcal/mol, ΔE = 32.5 ± 0.5 kcal/mol
→ C=CCOC([CH2-])(C)OC: activation energy 81.1 ± 0.5 kcal/mol, ΔE = 48.1 ± 0.5 kcal/mol
→ [CH-]=CCCC(C)(O)OC: activation energy 98.2 ± 0.4 kcal/mol, ΔE = 38.6 ± 0.5 kcal/mol